[1,3] hydrogen shift: 6 computed examples (electronic energies, gas phase; closed-shell steps only; ±2 kJ/mol)

(barrier, reaction energy; kJ/mol)
C=C(N)NC#CC#C[SiH3] → C/C(N)=N/C#CC#C[SiH3]: 208, -75
NC1=CC(=S)C1 → NC1=CC(S)=C1: 311, 191
C/N=C1\CCC(=O)N1 → C/N=C1\CCC(O)=N1: 229, 66
CCONC(=O)NC → CCO/N=C(\[O-])[NH2+]C: 207, 127
C[C@H]1CSN[C@H](Br)[C@@H]1C=O → C[C@H]1CSN[C@H](Br)/C1=C\O: 294, 32
C/C=C(C)/N=N/C → C=NN/C(C)=C/C: 276, 14